Calculated reactions, lowest barriers found (gas phase, electronic energies; reactants and products apart; closed-shell steps only; from a machine-learned potential)

# C=C([SiH3])CO
- C=C=C.O[SiH3]: ΔE = 8 ± 2 kJ/mol; barrier 202 ± 2 kJ/mol
- C/C([SiH3])=C/O: ΔE = -29 ± 1 kJ/mol; barrier 302 ± 2 kJ/mol  ([1,3] hydrogen shift)
- C=CCO[SiH3]: ΔE = -88 ± 1 kJ/mol; barrier 320 ± 1 kJ/mol
- C=C[SiH3].C=O: ΔE = 83 ± 1 kJ/mol; barrier 377 ± 2 kJ/mol  (loss of formaldehyde)
- C=C([SiH3])C=O.[H][H]: ΔE = 86 ± 2 kJ/mol; barrier 384 ± 1 kJ/mol  (loss of hydrogen)

* * *

# C=C=CC1(C=C)CO1
- C=C=CC(C=C)C=O: ΔE = -78 ± 1 kJ/mol; barrier 172 ± 8 kJ/mol
- C=CC1=CC(=C)OC1: ΔE = -192 ± 1 kJ/mol; barrier 183 ± 8 kJ/mol  ([1,3] shift of a group)
- C=C/C=C(/C=C)C=O: ΔE = -165 ± 1 kJ/mol; barrier 216 ± 8 kJ/mol
- C=C=C=C(C=C)CO: ΔE = -29 ± 1 kJ/mol; barrier 256 ± 8 kJ/mol
- C#C/C=C(\C=C)CO: ΔE = -64 ± 1 kJ/mol; barrier 269 ± 2 kJ/mol

* * *

# CSN(C)C(C)(C)CN
- C=S.CNC(C)(C)CN: ΔE = 79 ± 3 kJ/mol; barrier 214 ± 3 kJ/mol
- CC(C)=CN.CNSC: ΔE = 62 ± 3 kJ/mol; barrier 311 ± 3 kJ/mol
- C=N.CSN(C)C(C)C: ΔE = 95 ± 3 kJ/mol; barrier 448 ± 3 kJ/mol

* * *

# CS/C=C(\F)CC(N)(O)O
- CS/C=C(\F)CC(N)=O.O: ΔE = -17 ± 3 kJ/mol; barrier 145 ± 3 kJ/mol  (loss of water)
- CS/C=C(\F)CC(=O)O.N: ΔE = -8 ± 3 kJ/mol; barrier 146 ± 3 kJ/mol  (loss of ammonia)
- C=C(F)CSC.NC(=O)O: ΔE = -38 ± 3 kJ/mol; barrier 197 ± 3 kJ/mol
- CS/C=C(\F)CC(=N)O.O: ΔE = 32 ± 3 kJ/mol; barrier 220 ± 3 kJ/mol  (loss of water)
- CS/C=C(F)/C=C(\N)O.O: ΔE = 59 ± 3 kJ/mol; barrier 251 ± 3 kJ/mol  (loss of water)
- CS/C=C(/C)F.NC(=O)O: ΔE = -45 ± 3 kJ/mol; barrier 289 ± 3 kJ/mol

* * *

# CN1CNC(N=S)(OC#N)C1
- CN1CN/C(=N\SN=C=O)C1: ΔE = -184 ± 9 kJ/mol; barrier 7 ± 9 kJ/mol  ([3,3] sigmatropic shift)
- CN1C=C(N=S)NC1.N=C=O: ΔE = -103 ± 9 kJ/mol; barrier 75 ± 9 kJ/mol  (loss of isocyanic acid)

* * *

# C=CCCC#N.Cc1nc[nH]c1N
- Cc1ncn(CCCCC#N)c1N: ΔE = -92 ± 4 kJ/mol; barrier 290 ± 4 kJ/mol  (addition)

* * *

# C=C(CC)/C(CN)=N\C
- C=N/C(CN)=C(\C)CC: ΔE = 10 ± 3 kJ/mol; barrier 160 ± 3 kJ/mol  ([1,5] hydrogen shift)
- C=C([C]NC)CC.C=N: ΔE = 228 ± 3 kJ/mol; barrier 226 ± 3 kJ/mol
- C=N.CCC(C)=C=NC: ΔE = 125 ± 3 kJ/mol; barrier 249 ± 3 kJ/mol
- C=C=C(CN)N=C.CC: ΔE = 162 ± 3 kJ/mol; barrier 375 ± 3 kJ/mol  (loss of ethane)

* * *

# C#CC(=N)B(C)C
- CB(C)C=C=C=N: ΔE = 11 ± 2 kJ/mol; barrier 75 ± 2 kJ/mol  ([1,3] shift of a group)
- C=[B-](C)C(=C)C#[NH+]: ΔE = 114 ± 2 kJ/mol; barrier 272 ± 2 kJ/mol
- CB(C)C1=C=CN1: ΔE = 290 ± 9 kJ/mol; barrier 341 ± 9 kJ/mol  (ring closure (ring of 4))